Easiest reactions found, calculated (gas phase, electronic energies; products apart; from a machine-learned potential)

Reactant: C=CC(O/C=C/S)C(F)F
Product: O=CC(S)C/C=C\C(F)F
Barrier: 35.5 ± 0.7 kcal/mol
Reaction energy: -16.2 ± 0.7 kcal/mol

Reactant: C=CC(O/C=C/S)C(F)F
Product: C=CC(OCC=S)C(F)F
Barrier: 61.1 ± 0.7 kcal/mol
Reaction energy: 2.2 ± 0.7 kcal/mol

Reactant: C=CC(O/C=C/S)C(F)F
Product: FC(F)C1=CCC(S)CO1
Barrier: 65.1 ± 0.7 kcal/mol
Reaction energy: -24.8 ± 0.7 kcal/mol

Reactant: C=CC(O/C=C/F)SC
Product: CS/C=C/CC(F)C=O
Barrier: 27.7 ± 0.6 kcal/mol
Reaction energy: -23.4 ± 0.6 kcal/mol

Reactant: C=CC(O/C=C/F)SC
Product: CS/C=C\CC(F)C=O
Barrier: 28.2 ± 0.6 kcal/mol
Reaction energy: -23.6 ± 0.6 kcal/mol

Reactant: C=CC(O/C=C/F)SC
Product: C/C=C\O/C=C/F.C=S
Barrier: 40.7 ± 0.6 kcal/mol
Reaction energy: 23.4 ± 0.6 kcal/mol

Reactant: C=CC(O/C=C/F)SC
Product: C/C=C/SC.O=C=CF
Barrier: 46.0 ± 0.6 kcal/mol
Reaction energy: 14.0 ± 0.6 kcal/mol

Reactant: C=CC(O/C=C/F)SC
Product: C=C=CSC.O=CCF
Barrier: 49.5 ± 0.6 kcal/mol
Reaction energy: 14.5 ± 0.6 kcal/mol

Reactant: C=CC(O/C=C/c1cccs1)C(C)=O
Product: CC(=O)/C=C/CC(C=O)c1cccs1
Barrier: 29.8 ± 1.0 kcal/mol
Reaction energy: -16.2 ± 1.0 kcal/mol

Reactant: C=C[C@H](O/C=C/[C@H]1CO1)[C@H]1CO1
Product: O=C[C@H](C/C=C/[C@H]1CO1)[C@H]1CO1
Barrier: 33.7 ± 0.5 kcal/mol
Reaction energy: -18.1 ± 0.5 kcal/mol

Reactant: C=C[C@H](O/C=C/[C@H]1CO1)[C@H]1CO1
Product: C=C[C@H](O/C=C/CC=O)[C@H]1CO1
Barrier: 47.8 ± 2.1 kcal/mol
Reaction energy: -21.0 ± 0.5 kcal/mol

Reactant: C=C[C@H](O/C=C/[C@H]1CO1)[C@H]1CO1
Product: C1O[C@H]1[C@H]1O[C@@H]2C[C@H]1[C@@H]2[C@H]1CO1
Barrier: 52.0 ± 2.1 kcal/mol
Reaction energy: -3.0 ± 0.5 kcal/mol

Reactant: C=C[C@H](O/C=C/[C@H]1CO1)[C@H]1CO1
Product: C=C[C-](/[O+]=C\C[C@H]1CO1)[C@H]1CO1
Barrier: 55.6 ± 0.5 kcal/mol
Reaction energy: 39.6 ± 0.5 kcal/mol

Reactant: C=C[C@H](O/C=C/[C@H]1CO1)[C@H]1CO1
Product: C=C[C@@H](CC=O)O/C=C/[C@H]1CO1
Barrier: 63.4 ± 2.1 kcal/mol
Reaction energy: -21.8 ± 0.5 kcal/mol

Reactant: C=CC(O/C=C\F)OC(C)=O
Product: CC(=O)O/C=C/CC(F)C=O
Barrier: 30.0 ± 0.8 kcal/mol
Reaction energy: -17.4 ± 0.8 kcal/mol

Reactant: C=CC(O/C=C\F)OC(C)=O
Product: CC(=O)OC/C=C/O/C=C\F
Barrier: 40.1 ± 0.8 kcal/mol
Reaction energy: 2.7 ± 0.8 kcal/mol

Reactant: C=CC(O/C=C\F)OC(C)=O
Product: C=CC=O.CC(=O)C(F)C=O
Barrier: 47.6 ± 0.8 kcal/mol
Reaction energy: 9.9 ± 0.8 kcal/mol

Reactant: C=CC(O/C=C\F)OC(C)=O
Product: C/C=C/OC(C)=O.O=C=CF
Barrier: 52.0 ± 0.8 kcal/mol
Reaction energy: 20.9 ± 0.8 kcal/mol

Reactant: C=CC(O/C=C\F)OC(C)=O
Product: C=C=COC(C)=O.O=CCF
Barrier: 62.5 ± 0.8 kcal/mol
Reaction energy: 25.1 ± 0.8 kcal/mol

Reactant: C=CC(O/C=C\F)OC(C)=O
Product: C=C[C@@H]1O[C@H](F)[C@@H](C(C)=O)O1
Barrier: 75.5 ± 0.8 kcal/mol
Reaction energy: -9.9 ± 0.8 kcal/mol

Reactant: C=CC(O/C=C\F)OC(C)=O
Product: CC(=O)CCC(=O)O/C=C\F
Barrier: 78.5 ± 0.8 kcal/mol
Reaction energy: -21.5 ± 0.8 kcal/mol

Reactant: C=CC(O/C=C\CC(C)=O)C(=C)C
Product: C=C(C)/C=C\CC(C=O)CC(C)=O
Barrier: 32.0 ± 0.5 kcal/mol
Reaction energy: -17.7 ± 0.5 kcal/mol